Lowest calculated barriers found (gas phase, no zero-point energy; reactants and products apart)

Start: C=C(O)CN.CN=C1CCC1
* CN(CC(=O)CN)C1CCC1, ΔE -0.83 ± 0.03 eV; barrier 1.86 ± 0.03 eV  (addition)
* C=C1CCC(O)(CN)CN1C, ΔE -1.67 ± 0.03 eV; barrier 3.04 ± 0.09 eV

Start: C=C(C=O)SNC(C)OC
* CC(=S)C=O.COC(C)=N, ΔE -0.28 ± 0.03 eV; barrier 1.44 ± 0.03 eV
* C=C(C=O)S/N=C/C.CO, ΔE 0.51 ± 0.03 eV; barrier 2.49 ± 0.03 eV  (loss of methanol)
* C=CNSC(=C)C=O.CO, ΔE 0.91 ± 0.03 eV; barrier 2.55 ± 0.03 eV  (loss of methanol)
* COC(C)NCC(=S)C=O, ΔE -0.17 ± 0.03 eV; barrier 2.78 ± 0.03 eV  ([1,3] shift of a group)
* CC(N)OCCC(=S)C=O, ΔE -0.58 ± 0.03 eV; barrier 2.96 ± 0.03 eV
* C.C=C(C=O)S/N=C/OC, ΔE 0.29 ± 0.03 eV; barrier 4.30 ± 0.03 eV  (loss of methane)
* CO[C@@H]1CC[C@@H](C=O)SN1, ΔE -0.79 ± 0.03 eV; barrier 4.37 ± 0.03 eV